Computed reactant, transition state and product (electronic energies, gas phase; ±0.6 kcal/mol)

CC1=CC(C=S)CC1 → CC1=CC[C@@H]2[C@H](S)[C@H]12

Reactant (Å):
C -1.20 -2.14 0.17
C -0.40 -0.89 0.18
C 0.72 -0.64 -0.50
C 1.20 0.78 -0.29
C 0.92 1.55 -1.56
S -0.11 2.77 -1.76
C 0.41 1.23 0.95
C -0.82 0.31 0.99
H -0.75 -2.90 -0.48
H -1.29 -2.55 1.17
H -2.22 -1.95 -0.19
H 1.20 -1.33 -1.18
H 2.28 0.82 -0.13
H 1.48 1.18 -2.42
H 1.03 1.05 1.83
H 0.16 2.28 0.91
H -1.10 0.04 2.01
H -1.69 0.79 0.53

Transition state (Å), 33.1 kcal/mol above it:
C -1.34 -1.88 -0.07
C -0.37 -0.79 0.21
C 0.77 -0.53 -0.57
C 1.45 0.74 -0.08
C 0.68 1.04 -1.31
S -0.73 2.02 -1.31
C 0.67 1.11 1.18
C -0.63 0.34 1.02
H -0.85 -2.75 -0.49
H -1.89 -2.16 0.82
H -2.06 -1.52 -0.81
H 1.23 -1.25 -1.23
H 2.53 0.81 -0.08
H 1.15 0.86 -2.27
H 1.21 0.79 2.07
H 0.51 2.19 1.24
H -1.36 0.31 1.81
H -1.16 1.08 0.06

Product (Å), at 7.5 kcal/mol:
C -1.41 -1.83 -0.07
C -0.41 -0.77 0.24
C 0.70 -0.44 -0.70
C 1.44 0.72 -0.06
C 0.66 0.94 -1.32
S -0.78 1.99 -1.46
C 0.76 1.02 1.27
C -0.39 0.05 1.31
H -0.92 -2.79 -0.24
H -2.13 -1.94 0.73
H -1.94 -1.58 -0.99
H 1.19 -1.23 -1.24
H 2.52 0.80 -0.12
H 1.26 1.04 -2.21
H 1.44 0.88 2.11
H 0.41 2.06 1.31
H -1.13 0.04 2.10
H -1.46 1.44 -0.45

Changing bonds at start, saddle and product (Å; atoms numbered as listed): C8–H18 1.09, 1.32, 2.48; C3–C5 2.44, 1.74, 1.51; S6–H18 3.42, 1.71, 1.34


CCC(Cl)C=C=C=C(C)C → C/C=C/C=C=C=C(C)C.Cl (loss of hydrogen chloride)

Reactant (Å):
C 3.74 -2.01 0.32
C 2.92 -0.78 0.70
C 2.02 -0.27 -0.41
Cl 3.02 0.23 -1.83
C 1.19 0.90 0.02
C -0.13 0.90 -0.03
C -1.39 0.87 -0.10
C -2.72 0.87 -0.15
C -3.48 -0.31 -0.68
C -3.52 2.04 0.32
H 3.08 -2.82 0.02
H 4.33 -2.35 1.16
H 4.41 -1.79 -0.51
H 2.28 -1.01 1.55
H 3.58 0.04 1.01
H 1.38 -1.07 -0.78
H 1.73 1.76 0.40
H -2.81 -1.11 -0.98
H -4.07 -0.01 -1.55
H -4.17 -0.68 0.07
H -2.89 2.85 0.67
H -4.19 1.74 1.13
H -4.15 2.42 -0.49

Transition state (Å), 46.9 kcal/mol above it:
C 3.47 -2.13 0.90
C 3.04 -0.67 0.98
C 1.76 -0.36 0.45
Cl 3.41 0.57 -1.71
C 0.97 0.73 0.86
C -0.27 0.86 0.35
C -1.43 0.91 -0.11
C -2.68 0.90 -0.58
C -3.09 -0.09 -1.63
C -3.72 1.84 -0.06
H 2.90 -2.75 1.58
H 4.53 -2.22 1.16
H 3.34 -2.50 -0.11
H 3.27 -0.16 1.91
H 3.59 -0.11 0.10
H 1.37 -0.97 -0.36
H 1.33 1.40 1.62
H -2.25 -0.68 -1.98
H -3.54 0.44 -2.47
H -3.86 -0.75 -1.22
H -3.31 2.53 0.66
H -4.52 1.26 0.40
H -4.16 2.39 -0.89

Product (Å), at 9.8 kcal/mol:
C 3.71 -2.14 0.95
C 2.80 -1.01 1.29
C 1.61 -0.79 0.70
Cl 4.10 0.72 -1.54
C 0.74 0.31 1.06
C -0.44 0.54 0.48
C -1.56 0.75 -0.07
C -2.74 0.97 -0.63
C -3.27 0.08 -1.72
C -3.62 2.10 -0.19
H 3.89 -2.76 1.83
H 4.68 -1.78 0.61
H 3.29 -2.77 0.17
H 3.13 -0.32 2.06
H 3.30 0.24 -0.65
H 1.26 -1.46 -0.07
H 1.07 0.98 1.85
H -2.57 -0.71 -1.97
H -3.47 0.67 -2.62
H -4.22 -0.37 -1.41
H -3.15 2.70 0.59
H -4.57 1.72 0.18
H -3.84 2.75 -1.04

Bond lengths, start to saddle to product (Å; atoms in order): C2–H15 1.09, 1.18, 2.36; C3–Cl4 1.81, 2.87, 3.67; Cl4–H15 2.90, 1.95, 1.29